Computed reactions and their energies (gas phase, electronic energies; products apart; machine-learned potential, ±3 kJ/mol)

CC/C(N)=C\[NH:1]C(C(C)C)[SH:2]>>CC/C(N)=C\[NH2+:1]C(C(C)C)[S-:2]
broken S2–H3; formed N1–H3
energy change 88 kJ/mol

CC/C(N)=C\N[CH:1]([SH:2])[CH:3](C)C>>CC/C(N)=C\N[CH:1]=[S:2].C[CH2:3]C
broken C1–C3, S2–H4; formed C3–H4
energy change 26 kJ/mol

CC/C(N)=C\[NH:1][CH:2]([SH:3])[CH:4](C)C>>CC/C(N)=C\[NH:1][CH:2]=[C:4](C)C.[SH2:3]
broken N1–H5, C2–S3, C4–H6; formed N1–H6, S3–H5
energy change 80 kJ/mol

C[N:1](O)C(N)(NCN)[SH:2]>>C[NH+:1](O)C(N)(NCN)[S-:2]
broken S2–H3; formed N1–H3
energy change 18 kJ/mol

CN(O)C(NCN)([NH2:1])[SH:2]>>CN(O)C(NCN)([NH3+:1])[S-:2]
broken S2–H3; formed N1–H3
energy change 27 kJ/mol

C[N:1](C(N)(S)NCN)[OH:2]>>C[NH+:1](C(N)(S)NCN)[O-:2]
broken O2–H3; formed N1–H3
energy change 55 kJ/mol

C[N:1](O)[C:2](N)(S)[NH:3]CN>>C[NH:1]O.NC/[N:3]=[C:2](\N)S
broken N1–C2, N3–H4; formed N1–H4
energy change 35 kJ/mol

NCNC(N)(S)[N:2]([CH3:1])[OH:3]>>NCNC(N)(S)[N:2]=[CH2:1].[OH2:3]
broken C1–H4, N2–O3; formed O3–H4
energy change -84 kJ/mol